[R]c1ccccn1 with formonitrile oxide (cycloaddition): computed barriers against R (gas phase, electronic energies; relative to separate molecules; lowest routes found; machine-learned potential, ±0.8 kcal/mol)

R = trifluoromethoxy: C#[N+][O-].FC(F)(F)Oc1ccccn1 → FC(F)(F)OC1=N[C@H]2C=NO[C@H]2C=C1

| R | barrier (kcal/mol) | reaction energy (kcal/mol) |
|---|---|---|
| hydroxy | 20.4 | -16.2 |
| cyanomethyl | 21.5 | -13.0 |
| trifluoromethoxy | 19.9 | -15.9 |
| chloro | 20.3 | -14.6 |
| 4-methoxyphenyl | 20.6 | -14.0 |
| bromo | 20.2 | -14.7 |